Computed reactions, easiest found (electronic energies, gas phase; products apart; closed-shell steps only; from a machine-learned potential)

**C[Si](C)(C)/C=C/[C@@H]1C[C@@H]1C(N)=O**
→ CC(=C/C(N)=O)/C=C/[Si](C)(C)C: barrier 69.8 ± 2.2 kcal/mol; energy change -9.1 ± 0.8 kcal/mol
→ C[Si](C)(C)[C@H]1C[C@@H]2C[C@@H]2C(=O)N1: barrier 81.2 ± 0.9 kcal/mol; energy change -8.8 ± 0.8 kcal/mol

---

**C[Si](C)(C)[C@@H]1C[C@H]1/C=C/C(N)=O**
→ C=C[C@@H]1C[C@H]1[Si](C)(C)C.N=C=O: barrier 74.6 ± 0.8 kcal/mol; energy change 18.9 ± 0.8 kcal/mol